Calculated reactions (electronic energies, gas phase; relative to separate molecules; closed-shell steps only; machine-learned potential)

reactant: C/C=C1/CCC(CO)C1
product: CC[C@]12CC[C@H](CO1)C2
barrier: 258 ± 2 kJ/mol

reactant: C/C=C1/CCC(CO)C1
product: C=C1CC/C(=C/C)C1.O
barrier: 307 ± 2 kJ/mol

reactant: C/C=C1/CCC(CO)C1
product: C[C@H]1OC[C@@H]2CC[C@@H]1C2
barrier: 430 ± 2 kJ/mol


reactant: CN(C)NC#N.NCCNO
product: CN(C)NC(=N)NCCNO
barrier: 170 ± 3 kJ/mol


reactant: CCC1=C(F)CCC(O)O1
product: CCC(=O)C(F)CCC=O
barrier: 165 ± 3 kJ/mol

reactant: CCC1=C(F)CCC(O)O1
product: CC/C(O)=C(\F)CCC=O
barrier: 196 ± 3 kJ/mol

reactant: CCC1=C(F)CCC(O)O1
product: C=C(F)C(=O)CC.C=CO
barrier: 225 ± 3 kJ/mol

reactant: CCC1=C(F)CCC(O)O1
product: CC/C(F)=C(/CC)OC=O
barrier: 366 ± 3 kJ/mol

reactant: CCC1=C(F)CCC(O)O1
product: CC=C=C(F)CCC(O)O
barrier: 370 ± 3 kJ/mol

reactant: CCC1=C(F)CCC(O)O1
product: CC/C=C(\F)CCC(=O)O
barrier: 396 ± 3 kJ/mol